Loss of hydrogen: 10 computed examples (gas phase, electronic energies; products apart; closed-shell steps only)

(reaction energy, barrier; kcal/mol)
- C=C(C)C(S)NC → C=C(C)C(=S)NC.[H][H]: 11.3 ± 0.5, 72.9 ± 0.5
- CCC(CC)(CC)CS → CCC(C=S)(CC)CC.[H][H]: 34.0 ± 0.6, 85.3 ± 0.6
- CC(C)=C(CO)CS → C=C(C)/C(=C/O)CS.[H][H]: 28.6 ± 0.6, 66.6 ± 0.6
- CC(O)CC(N)N → CC(=O)CC(N)N.[H][H]: 22.5 ± 0.5, 94.0 ± 0.5
- [BH3-][O+]1CC1S → BOCC=S.[H][H]: -24.2 ± 0.3, 14.8 ± 0.3
- CCCBO → CCCB=O.[H][H]: 12.5 ± 0.3, 58.5 ± 0.3
- CPCCCS → CPCCC=S.[H][H]: 34.5 ± 0.4, 82.7 ± 0.4
- C[SiH2]C(C)(O)CCO → C[Si@H]1O[C@@]1(C)CCO.[H][H]: 18.9 ± 0.6, 63.0 ± 0.6
- CNC1=C(O)COC(N)C1 → C/N=C1\CC(N)OCC1=O.[H][H]: 31.2 ± 0.7, 73.8 ± 0.7
- C[C@H](N)[Si@H](S)CO → C[C@H](N)[Si@H](S)C=O.[H][H]: 29.2 ± 0.5, 93.9 ± 0.5